Computed reactant, transition state and product (gas phase, electronic energies; from a machine-learned potential, ±0.6 kcal/mol)

CC[C@@]12CNC[C@]1(C)O2 → CC/C=C/NCC(C)=O

Reactant (Å):
C -1.79 -1.09 1.22
C -0.27 -1.19 1.29
C 0.42 -0.58 0.10
C 0.27 -1.18 -1.27
N 0.89 -0.19 -2.16
C 0.75 1.13 -1.54
C 0.72 0.84 -0.06
C 0.41 1.94 0.90
O 1.75 -0.08 0.32
H -2.19 -1.61 0.35
H -2.10 -0.05 1.16
H -2.24 -1.53 2.11
H 0.03 -2.24 1.36
H 0.11 -0.70 2.18
H 0.78 -2.14 -1.36
H -0.80 -1.33 -1.47
H 0.50 -0.21 -3.09
H -0.19 1.65 -1.80
H 1.59 1.78 -1.82
H -0.52 2.43 0.64
H 1.21 2.69 0.88
H 0.34 1.55 1.92

Transition state (Å), 56.6 kcal/mol above it:
C -1.68 -1.04 1.61
C -0.25 -1.34 1.17
C 0.16 -0.59 -0.06
C 0.45 -1.16 -1.32
N 1.02 -0.27 -2.16
C 0.93 1.07 -1.59
C 0.78 0.81 -0.07
C 0.03 1.93 0.64
O 1.92 0.41 0.52
H -2.40 -1.37 0.86
H -1.82 0.02 1.78
H -1.91 -1.56 2.54
H -0.12 -2.41 1.01
H 0.47 -1.04 1.93
H 0.43 -2.22 -1.55
H -0.83 -0.80 -0.98
H 1.01 -0.42 -3.15
H 0.05 1.59 -2.00
H 1.84 1.65 -1.79
H -0.95 2.12 0.21
H 0.63 2.83 0.57
H -0.07 1.68 1.69

Product (Å), at -7.3 kcal/mol:
C -2.59 -2.16 0.53
C -1.09 -2.08 0.80
C -0.44 -0.92 0.10
C 0.51 -1.08 -0.84
N 1.10 -0.09 -1.62
C 0.91 1.28 -1.22
C 1.65 1.68 0.05
C 1.15 2.92 0.75
O 2.61 1.06 0.43
H -2.78 -2.29 -0.53
H -3.08 -1.24 0.85
H -3.04 -2.98 1.07
H -0.61 -3.01 0.48
H -0.92 -2.00 1.88
H 0.85 -2.08 -1.08
H -0.79 0.07 0.37
H 2.07 -0.29 -1.81
H -0.16 1.48 -1.11
H 1.26 1.94 -2.01
H 0.19 2.70 1.22
H 0.99 3.72 0.03
H 1.86 3.23 1.51

Bond lengths, start to saddle to product (Å; atoms in order): C3–C7 1.47, 1.53, 3.34; C3–O9 1.44, 2.11, 3.65; C4–H16 1.10, 1.37, 2.11; C3–H16 2.13, 1.37, 1.08